Calculated reaction energies (gas phase, electronic energies; products apart; machine-learned potential, ±0.02 eV)

C#C[C@H]1CO[C@@H]1Cl
1. C#CC1=COC1.Cl; reaction energy 0.90 eV  (loss of hydrogen chloride)
2. C#CC=C.O=CCl; reaction energy -0.01 eV  (retro-[2+2] cycloaddition)
3. C#C/C=C/Cl.C=O; reaction energy 0.51 eV  (retro-[2+2] cycloaddition)
4. C#CC(C=O)CCl; reaction energy -0.69 eV
5. C#C[C@@H]1OC[C@H]1Cl; reaction energy 0.18 eV
6. C#C/C(=C\Cl)CO; reaction energy -0.37 eV

C[C@H](NO)[C@H](O)Cl
1. CC(C=O)NO.Cl; reaction energy 0.61 eV  (loss of hydrogen chloride)
2. C/C(=C\O)NO.Cl; reaction energy 0.95 eV  (loss of hydrogen chloride)
3. C/N=C/C=O.Cl.O; reaction energy -0.24 eV
4. CC(=N)C(O)Cl.O; reaction energy -1.21 eV  (loss of water)
5. C/C(=C/Cl)NO.O; reaction energy 0.66 eV  (loss of water)
6. C[C@H](O)N[C@H](O)Cl; reaction energy -1.48 eV

C=C1SCCN1C
1. [CH2-][N+]1=C(C)SCC1; reaction energy 1.23 eV  ([1,4] hydrogen shift)
2. CN1[C]CSCC1; reaction energy 1.43 eV  ([1,2] shift of a group)
3. C=C1S[CH-]C[NH+]1C; reaction energy 3.09 eV  (hydrogen shift)
4. C=CN(C)CC=S; reaction energy 0.95 eV
5. C=CN(C)C(C)=S; reaction energy 0.03 eV